Calculated reactions (gas phase, electronic energies; closed-shell steps only)

Reactions of N#CNO

| product | barrier (kcal/mol) | kind |
|---|---|---|
| OC1=NN1 | 64 ± 2 |  |
| ON1C=N1 | 73 ± 1 |  |
| N=C1NO1 | 80 ± 1 |  |